Isomers, calculated energies in kJ/mol (gas phase, no zero-point energy; best shapes found; ±2 kJ/mol)

isomer,energy
C#CCC(C)CC#N,0
C#CCC1CC(=N)C1,99
C#CCC1C=C(N)C1,117

---

isomer,energy
CC[C@H]1C(=O)C(=O)SC[C@H]1Cl,0
C[C@@H]1[C@H]2C(=O)[C@]1(O)SC[C@H]2Cl,75
C[C@H]1C(=O)C(=O)[C@H]1[C@H](Cl)CS,97
C/C=C(/O)SCC(Cl)C=C=O,134
C[C@H]1C(O)=C(O)[C@H]1[C@H](Cl)C=S,178

---

isomer,energy
CCC1NC=CCO1,0
CC1COCC=CN1,24
C=C(C)N/C=C\CO,46
C=CCNC(C)C=O,48
C/C=C/OCCC=N,60
C=CCOC/C=C\N,85
C=CCOCCC=N,89

---

isomer,energy
CC1=NC(C)CCC1,0
C/C=N/C(C)=C\CC,84
C=C/C(C)=N\C(C)C,87
CC[C@@H]1C(C)=N[C@@H]1C,96
C=CN/C(C)=C\CC,98
CC/N=C(/C)C1CC1,125
CC/N=C1\CC1CC,180

---

isomer,energy
NC1CCOC(=O)C1,0
C=C([O-])C(=[NH2+])CCO,165
C=C1OC1(N)CCO,191
NC1(CCO)CC1=O,205

---

isomer,energy
O=C1CCC(F)=C1Cl,0
OC1=C(Cl)C(F)=CC1,56
OC1=CCC(F)=C1Cl,63
O=C=CC/C(F)=C/Cl,117
C/C=C(/F)C(Cl)=C=O,133
O=C1C[C@@H]2[C@H](F)[C@]12Cl,145
C=C(F)/C(Cl)=C1\CO1,230